Calculated barriers for different R in [R]C=C with hydrazine (addition) (gas phase, no zero-point energy; relative to separate molecules; closed-shell steps only; lowest routes found; from a machine-learned potential, ±2 kJ/mol)

R = dimethylamino: C=CN(C)C.NN → CC(NN)N(C)C

R,barrier / kJ/mol,reaction energy / kJ/mol
2-oxopropyl,188,-101
ethyl,202,-94
phenoxy,205,-117
dimethylamino,206,-77
2-thienyl,212,-83
methoxy,214,-103
4-methoxyphenyl,216,-86